Loss of water: 6 computed examples (gas phase, electronic energies; closed-shell steps only; ±0.6 kcal/mol)

(barrier; kcal/mol)
COC(=O)CC(O)CN>>COC(=O)C/C=C\N.O  74.4
NC1(O)COC1>>NC1=COC1.O  70.5
CC[C@@]1(O)SCC[C@]1(C)CN>>C/C=C1/SCCC1(C)CN.O  67.5
C[C@@H]1C=C[C@](O)(S)P[SiH2]1>>CC1C=CC(S)=P[SiH2]1.O  49.4
C=C1C[C@@H](C)[C@H](O)[C@@H](F)C1>>C=C1CC(C)=CC(F)C1.O  78.8
CC(C)(CO)C(O)S>>CC(C)(C=S)CO.O  41.8